Lowest calculated barriers found (gas phase, electronic energies; products apart; from a machine-learned potential)

Reactant: C/C=C\N=S
Product: C=C/C=N\S
Barrier: 84 ± 8 kJ/mol
Reaction energy: -49 ± 8 kJ/mol

Reactant: C/C=C\N=S
Product: CC=C=NS
Barrier: 225 ± 9 kJ/mol
Reaction energy: -9 ± 8 kJ/mol

* * *

Reactant: C=C(Cl)/N=C/C(N)O
Product: C=C(Cl)/N=C/C=O.N
Barrier: 173 ± 2 kJ/mol
Reaction energy: +55 ± 2 kJ/mol

Reactant: C=C(Cl)/N=C/C(N)O
Product: C=C(Cl)/N=C/C=N.O
Barrier: 231 ± 3 kJ/mol
Reaction energy: +54 ± 2 kJ/mol

Reactant: C=C(Cl)/N=C/C(N)O
Product: C=C(Cl)N[C@@H]1N[C@@H]1O
Barrier: 241 ± 2 kJ/mol
Reaction energy: +80 ± 2 kJ/mol

Reactant: C=C(Cl)/N=C/C(N)O
Product: C#C/N=C/C(N)O.Cl
Barrier: 246 ± 2 kJ/mol
Reaction energy: +167 ± 2 kJ/mol